Lowest calculated barriers found (gas phase, no zero-point energy; products apart; closed-shell steps only; from a machine-learned potential)

# C=CP(CCO)C(=O)/C=C\N
* C=CP(CCO)/C(O)=C/C=N, barrier 12.6 ± 0.8 kcal/mol   ΔE 10.1 ± 0.8 kcal/mol  ([1,5] hydrogen shift)
* N/C=C\C(=O)P1CCOCC1, barrier 65.9 ± 0.8 kcal/mol   ΔE -9.9 ± 0.8 kcal/mol
* O=C1C=CNCCP1CCO, barrier 71.5 ± 0.8 kcal/mol   ΔE -3.7 ± 0.8 kcal/mol
* C/C=P/CCO.NC=C=C=O, barrier 73.5 ± 0.8 kcal/mol   ΔE 42.5 ± 0.8 kcal/mol
* C=CP(C)C(=O)/C=C\N.C=O, barrier 94.3 ± 0.8 kcal/mol   ΔE 19.8 ± 0.8 kcal/mol  (loss of formaldehyde)

* * *

# C#CC(C)(CO)OC=C
* CC(=C=CCC=O)CO, barrier 29.2 ± 0.4 kcal/mol   ΔE -19.3 ± 0.4 kcal/mol  ([3,3] sigmatropic shift)
* C=C=C(C)CO.C=C=O, barrier 46.7 ± 0.4 kcal/mol   ΔE 2.9 ± 0.4 kcal/mol  (loss of ketene)
* C#CC(=C)CO.CC=O, barrier 46.7 ± 0.4 kcal/mol   ΔE 5.0 ± 0.4 kcal/mol  (loss of acetaldehyde)
* C=C=C(C)OC=C.C=O, barrier 49.9 ± 0.4 kcal/mol   ΔE 18.4 ± 0.4 kcal/mol  (loss of formaldehyde)
* C#C[C@]1(C)CO[C@H](C)O1, barrier 51.2 ± 0.4 kcal/mol   ΔE -16.7 ± 0.4 kcal/mol
* C#CC(=C)CO.C=CO, barrier 67.3 ± 0.4 kcal/mol   ΔE 14.3 ± 0.4 kcal/mol
* C#C/C(C)=C/O.C=CO, barrier 68.2 ± 0.4 kcal/mol   ΔE 8.4 ± 0.4 kcal/mol

* * *

# CN1SCCC1C#N
* C=NC(C#N)CCS, barrier 60.0 ± 2.1 kcal/mol   ΔE 2.2 ± 0.6 kcal/mol
* C=NSCCC=C=N, barrier 62.8 ± 0.6 kcal/mol   ΔE 28.8 ± 0.6 kcal/mol
* CNC(C#N)CC=S, barrier 67.0 ± 0.6 kcal/mol   ΔE 4.7 ± 0.6 kcal/mol
* C=CC(C#N)N(C)S, barrier 71.7 ± 2.1 kcal/mol   ΔE 19.4 ± 0.6 kcal/mol
* C=CSN(C)C=C=N, barrier 86.8 ± 0.6 kcal/mol   ΔE 43.0 ± 0.6 kcal/mol